Easiest reactions found, calculated (gas phase, no zero-point energy; from a machine-learned potential)

reaction, barrier, reaction energy (kcal/mol)
C=C1CC2=NC[Si]1(N)C2=O >> C=NC(=C=O)CC(=C)[Si-]=[NH2+]  24.2 ± 0.8  7.1 ± 0.7
C=C1CC2=NC[Si]1(N)C2=O >> C=NC1=C2O[Si]2(N)C(=C)C1  43.5 ± 0.7  11.4 ± 0.7
C=C1CC2=NC[Si]1(N)C2=O >> C=C1C=C2NC[Si]1(N)C2=O  47.8 ± 0.8  9.6 ± 0.7
C=C1CC2=NC[Si]1(N)C2=O >> C=CCC1=NC[Si](=N)C1=O  72.2 ± 0.7  0.0 ± 0.7
C=C1CC2=NC[Si]1(N)C2=O >> C=C1[C@@H]2C3=NC[Si@@]1(N)[C@@]32O  84.1 ± 2.2  35.3 ± 0.7